Calculated barriers for different R in [R]C=CO with vinyl alcohol (addition) (gas phase, no zero-point energy; relative to separate molecules; lowest routes found; from a machine-learned potential)

R = acetamido: C=CO.CC(=O)N/C=C/O → CC(=O)N[C@H](C=O)[C@H](C)O

barrier, kcal/mol
C=CO.CC(=O)N/C=C/O → CC(=O)N[C@H](C=O)[C@H](C)O: 21.3 ± 0.7
C=CO.CO/C=C/O → CO[C@H](C=O)[C@H](C)O: 21.9 ± 0.3
C=CO.O/C=C/F → C[C@H](O)[C@H](F)C=O: 22.4 ± 0.5
C=CO.O/C=C/Br → C[C@H](O)[C@H](Br)C=O: 23.1 ± 0.5
C=CO.CP(C)/C=C/O → C[C@H](O)[C@@H](C=O)P(C)C: 26.5 ± 0.6
C=CO.CC(C)/C=C/O → CC(C)[C@H](C=O)[C@H](C)O: 26.6 ± 0.4
C=CO.C=CO → CC(O)CC=O: 26.7 ± 0.2